Isomers by computed energy, kJ/mol (gas phase, electronic energies; best shapes found; from a machine-learned potential, ±3 kJ/mol)

CCC(=O)/N=C/C(C)=O  0
CCC(=O)N=C=C(C)O  107
CCC(=O)[NH+]=C=C(C)[O-]  130
CCC(O)=[N+]=C=C(C)[O-]  171

CC[C@H]1CCO[C@]1(C)F  0
C=C[C@H](CC)[C@](C)(O)F  42
CC[C@H]1[C@H](C)O[C@]1(C)F  56

CC1(C#N)NCCC1=N  0
CCNC(C)(C#N)C#N  24
CCNC1(C#N)CC1=N  163

CC(=N)PN  0
CPC(=N)N  5
CC1(N)NP1  66
C/C(N)=[NH+]/[PH-]  72
C/C(N)=[NH+]\[PH-]  93
CC1([NH3+])N[P-]1  235